Computed reactions and their energies (gas phase, no zero-point energy; reactants and products apart; closed-shell steps only)

product, reaction energy (kcal/mol)

CC(=N)CCF.CCBNC
CCBN(C)C(C)(N)CCF	-6.8 ± 0.8


CC(N)(S)P(O)O
CC([NH3+])([S-])P(O)O	+16.0 ± 0.5
CC1(N)[SH+]P1[O-].O	+34.2 ± 0.5
CC1(S)NP1O.O	+34.4 ± 0.5
CC(N)S.O=PO	+9.2 ± 0.5
C=C(S)P(O)O.N	+20.8 ± 0.5


CC(=O)N(F)C1(Cl)CC1
CC(=O)/N=C(\Cl)CCF	-56.8 ± 0.6
CC(=O)N1CCC1(F)Cl	-56.2 ± 0.6
CC(=O)N(F)C1=CC1.Cl	+45.5 ± 0.6
C=C(CCl)N(F)C(C)=O	-4.3 ± 0.6
C=C(Cl)CO/C(C)=N/F	+2.9 ± 0.6
C/C=C(/Cl)N(F)C(C)=O	-6.1 ± 0.6
C/C(O)=N\F.ClC1=CC1	+51.6 ± 0.6


CCC=C=C(C)COC
C#CC(C)COC.C=C	+28.8 ± 0.4
C=C(C)/C(=C/CC)OC	-16.2 ± 0.4
C=C(C)C#CCC.CO	+12.3 ± 0.4
C=O.CCC=C=C(C)C	+7.8 ± 0.4


C=NC1CC=CS1
S=CC1CC=NC1	-3.6 ± 0.5
C=NC1CC[C]S1	+40.6 ± 0.5
C=N/C=C/CC=S	+16.2 ± 0.5
C=N[C]S/C=C\C	+36.2 ± 0.5


CC(=O)OS.O=CCN1CO1
CC(=O)OSC(O)CN1CO1	-21.7 ± 0.8
CC(O)(OS)O/C=C/N1CO1	+6.6 ± 0.8
C=C(OS)OC(O)CN1CO1	+15.5 ± 0.8


O[C@@]12CSO[C@]1(F)N2CS
O=C1CSOC1(F)NCS	-28.2 ± 0.7
OC12CSOC1(F)[NH+]2C[S-]	+24.6 ± 0.7
OC1=CSOC1(F)NCS	-22.2 ± 0.7


CCC1(S)NN1.COCCNS
CCC1(S)NN1CCNS.CO	-2.8 ± 0.8